Calculated reactions and barriers (gas phase, electronic energies; products apart; closed-shell steps only)

reactant: CC[CH:4](Cl)[O:3][NH:2]C=[CH2:1]
product: C([CH3:1])=[NH:2].CC[C:4](Cl)=[O:3]
bonds: broken N2–O3, C4–H5; formed C1–H5
reaction energy: -164 ± 2 kJ/mol
barrier: 113 ± 3 kJ/mol

reactant: CC[CH:4]([O:3][NH:2]C=[CH2:1])[Cl:5]
product: C([CH2:1][Cl:5])=[NH:2].CC[CH:4]=[O:3]
bonds: broken N2–O3, C4–Cl5; formed C1–Cl5
reaction energy: -103 ± 2 kJ/mol
barrier: 141 ± 2 kJ/mol

reactant: CCC(Cl)[O:3][NH:2]C=[CH2:1]
product: CCC(Cl)[O:3][CH2:1]C=[NH:2]
bonds: broken N2–O3; formed C1–O3
reaction energy: -142 ± 2 kJ/mol
barrier: 181 ± 9 kJ/mol

reactant: CCC(Cl)O[NH:2]C=[CH2:1]
product: CCC(Cl)O/[N:2]=C/[CH3:1]
bonds: broken N2–H3; formed C1–H3
reaction energy: -56 ± 2 kJ/mol
barrier: 237 ± 2 kJ/mol


reactant: C=C(OC([NH2:1])=[S:2])C1(C)CC1
product: C=C(OC(=[NH:1])[SH:2])C1(C)CC1
bonds: broken N1–H3; formed S2–H3
reaction energy: 52 ± 3 kJ/mol
barrier: 170 ± 3 kJ/mol

reactant: CC1(C(=[CH2:1])[O:2][C:3](=S)[NH2:4])CC1
product: CC1(C([CH3:1])=[O:2])CC1.S=[C:3]=[NH:4]
bonds: broken O2–C3, N4–H5; formed C1–H5
reaction energy: -2 ± 3 kJ/mol
barrier: 192 ± 3 kJ/mol

reactant: C=C(C1(C)CC1)[O:1][C:2](=S)[NH2:3]
product: C=C(C1(C)CC1)[OH:1].S=[C:2]=[NH:3]
bonds: broken O1–C2, N3–H4; formed O1–H4
reaction energy: 50 ± 3 kJ/mol
barrier: 218 ± 3 kJ/mol

reactant: C=C(O[C:1](N)=[S:2])C1(C)C[CH2:3]1
product: C=C1O[C@:1](N)([SH:2])[C@@H:3]2C[C@]12C
bonds: broken C3–H4; formed C1–C3, S2–H4
reaction energy: -9 ± 3 kJ/mol
barrier: 301 ± 3 kJ/mol

reactant: C=C(C1([CH3:3])CC1)[O:1][C:2](N)=S
product: C=C(C1([CH2:3][C:2](N)=S)CC1)[OH:1]
bonds: broken O1–C2, C3–H4; formed O1–H4, C2–C3
reaction energy: -19 ± 3 kJ/mol
barrier: 391 ± 3 kJ/mol


reactant: N#C/[CH:2]=[O+]/[CH3:1]
product: N#C[CH2:2][O+]=[CH2:1]
bonds: broken C1–H3; formed C2–H3
reaction energy: -8 ± 1 kJ/mol
barrier: 197 ± 2 kJ/mol

reactant: C/[O+]=[CH:1]/[C:2]#[N:3]
product: C/[O+]=[CH:1]/[N+:3]#[C-:2]
bonds: broken C1–C2; formed C1–N3
reaction energy: 46 ± 1 kJ/mol
barrier: 216 ± 1 kJ/mol


reactant: CN[B:1](C)[CH:2]1[CH2:3][O:4]1
product: CN[B:1](C)[CH2:3][CH:2]=[O:4]
bonds: broken B1–C2, C3–O4; formed B1–C3
reaction energy: -106 ± 2 kJ/mol
barrier: 228 ± 9 kJ/mol


reactant: CC1CC(=C=O)C([NH2:1])=[N:2]1
product: CC1CC(=C=O)C(=[NH:1])[NH:2]1
bonds: broken N1–H3; formed N2–H3
reaction energy: 10 ± 3 kJ/mol
barrier: 218 ± 3 kJ/mol

reactant: C[CH:1]1CC(=[C:2]=O)C(N)=N1
product: C[C:1]1=NC(N)=C([CH:2]=O)C1
bonds: broken C1–H3; formed C2–H3
reaction energy: -50 ± 3 kJ/mol
barrier: 266 ± 3 kJ/mol

reactant: CC1C[C:1](=C=O)[C:2]([NH2:3])=N1
product: CC(C[CH:1]=C=O)N=[C:2]=[NH:3]
bonds: broken C1–C2, N3–H4; formed C1–H4
reaction energy: 82 ± 3 kJ/mol
barrier: 336 ± 3 kJ/mol

reactant: NC1=N[CH:2]([CH3:1])CC1=[C:3]=O
product: NC1=C([C:3](=O)[CH3:1])C[CH:2]=N1
bonds: broken C1–C2; formed C1–C3
reaction energy: -50 ± 3 kJ/mol
barrier: 346 ± 3 kJ/mol


reactant: [BH3-][O:2]C(=[OH+])[CH2:1][CH:3]1[CH2:4][O:5]1
product: [BH3-][O+:2](C(O)=[CH2:1])[CH2:4][CH:3]=[O:5]
bonds: broken C1–C3, C4–O5; formed O2–C4
reaction energy: 104 ± 2 kJ/mol
barrier: 316 ± 2 kJ/mol

reactant: [BH3-][O:2][C:1](=[OH+])CC1O[CH2:3]1
product: [BH3-][OH+:2][C@@:1]1(O)C[C@@H]2O[C@@H:3]21
bonds: broken C3–H4; formed C1–C3, O2–H4
reaction energy: 151 ± 2 kJ/mol
barrier: 424 ± 2 kJ/mol


reactant: C[C:1]1(C(N)=[S:2])C[P:3]1F
product: C[C:1]1=C(N)[S:2][P:3](F)C1
bonds: broken C1–P3; formed S2–P3
reaction energy: -65 ± 2 kJ/mol
barrier: 76 ± 2 kJ/mol

reactant: CC1(C([NH2:1])=[S:2])CP1F
product: CC1(C(=[NH:1])[SH:2])CP1F
bonds: broken N1–H3; formed S2–H3
reaction energy: 54 ± 2 kJ/mol
barrier: 175 ± 2 kJ/mol

reactant: NC(=S)[C:2]1([CH3:1])C[P:3]1F
product: NC(=S)[C:2](C[PH:3]F)=[CH2:1]
bonds: broken C1–H4, C2–P3; formed P3–H4
reaction energy: 41 ± 2 kJ/mol
barrier: 212 ± 2 kJ/mol

reactant: CC1(C([NH2:1])=[S:2])[CH2:3][P:4]1F
product: CC1([CH3:3])C(=[NH:1])[S:2][P:4]1F
bonds: broken N1–H5, C3–P4; formed S2–P4, C3–H5
reaction energy: -42 ± 2 kJ/mol
barrier: 230 ± 2 kJ/mol

reactant: CC1(C(N)=S)[CH2:1][P:2]1[F:3]
product: CC1(C(N)=S)[CH:1]=[P:2]1.[FH:3]
bonds: broken C1–H4, P2–F3; formed F3–H4
reaction energy: 207 ± 2 kJ/mol
barrier: 328 ± 2 kJ/mol


reactant: N#C[C:3]#C[O:2][CH3:1]
product: N#C[C:3](=C=[O:2])[CH3:1]
bonds: broken C1–O2; formed C1–C3
reaction energy: -166 ± 2 kJ/mol
barrier: 253 ± 2 kJ/mol

reactant: COC#[C:1][C:2]#[N:3]
product: COC#[C:1][N+:3]#[C-:2]
bonds: broken C1–C2; formed C1–N3
reaction energy: 130 ± 2 kJ/mol
barrier: 279 ± 2 kJ/mol

reactant: N#C[C:2]#CO[CH3:1]
product: N#C/[CH:2]=[C-]/[O+]=[CH2:1]
bonds: broken C1–H3; formed C2–H3
reaction energy: 175 ± 2 kJ/mol
barrier: 283 ± 2 kJ/mol

reactant: C(C#[N:3])#[C:2]O[CH3:1]
product: C(=C=[NH:3])=[C:2]1O[CH2:1]1
bonds: broken C1–H4; formed C1–C2, N3–H4
reaction energy: 107 ± 2 kJ/mol
barrier: 374 ± 2 kJ/mol

reactant: N#C[C:3]#[C:2]O[CH3:1]
product: N#C/[CH:3]=[C:2]1\O[CH2:1]1
bonds: broken C1–H4; formed C1–C2, C3–H4
reaction energy: -44 ± 2 kJ/mol
barrier: 398 ± 2 kJ/mol